Addition, calculated (gas phase, electronic energies; relative to separate molecules; closed-shell steps only; machine-learned potential)

barrier, reaction energy in kcal/mol
BC.C/C=C/C(C)C | CBC(C)CC(C)C | -3.4 ± 0.6 | -30.8 ± 0.6
C/C=C\C=O.O=[O+][O-] | O=C/C=C\COOO | 20.8 ± 2.0 | -43.3 ± 0.3
BC.C#C/C=C/C=C | C#CC(BC)/C=C\C | 22.0 ± 0.6 | -28.7 ± 0.6
Br.C=C/C=C\C | CC/C=C\CBr | 26.0 ± 0.4 | -16.7 ± 0.5
Br.C=C/C=C/c1ccc(N)cc1 | C=C/C=C/[C@H]1C=C[C@](N)(Br)C=C1 | 27.3 ± 0.9 | 18.9 ± 0.9
C#N.C=C/C=C\OC | [C-]#[N+]C(/C=C/C)OC | 42.8 ± 0.6 | -4.4 ± 0.6
C=C/C=C/C(=O)OC.Cl | COC(=O)C/C=C/CCl | 44.1 ± 0.6 | -12.3 ± 0.6
C=CC=C.CNC | C/C=C\CCNC | 48.8 ± 2.1 | -22.2 ± 0.5
BO.C=C/C=C/P(C)C | CP(C)C/C=C/CBO | 50.8 ± 0.7 | -31.2 ± 0.6
C=C/C=C/CC.P | CC/C=C/CCP | 51.2 ± 0.5 | -20.8 ± 0.5
C=C/C=C/C1CCC1.[SiH4] | C/C=C/C([SiH3])C1CCC1 | 52.0 ± 0.7 | -27.0 ± 0.6
C=C/C=C/[SiH3].CS | C/C=C\C([SiH3])CS | 52.4 ± 2.1 | -19.1 ± 0.5
C/C=C\C1CC1.[SiH4] | CC([SiH3])CC1CC1 | 52.8 ± 0.6 | -26.9 ± 0.5
C=C/C=C/OC.F | COC/C=C\CF | 59.7 ± 0.5 | -1.3 ± 0.5
C=C/C=C/Cl.N | CC(N)/C=C/Cl | 60.0 ± 0.4 | -13.1 ± 0.4